Calculated reactions (gas phase, electronic energies; closed-shell steps only; ±0.4 kcal/mol)

COB(O)O

| product | barrier (kcal/mol) | kind |
|---|---|---|
| C=O.OBO | 82.7 | loss of formaldehyde |
| O.OB1CO1 | 91.5 | loss of water |

---

OC[C@@]12C[C@@H]1N2

| product | barrier (kcal/mol) | kind |
|---|---|---|
| C=CC(=N)CO | 32.6 |  |
| C=C(C=N)CO | 34.2 |  |
| OCC1CC=N1 | 55.0 |  |
| C1CC2(CO2)N1 | 55.8 |  |
| NC1C/C1=C\O | 80.6 |  |

---

CCOB(O)O

| product | barrier (kcal/mol) | kind |
|---|---|---|
| C=C.OB(O)O | 70.7 | loss of ethylene |
| CC=O.OBO | 74.9 | loss of acetaldehyde |
| OB1OCCO1.[H][H] | 118.6 | loss of hydrogen |

---

CS/C=C(\C)SC

| product | barrier (kcal/mol) | kind |
|---|---|---|
| CS/[C-]=C(\C)[SH+]C | 70.6 | [1,3] hydrogen shift |
| C=C=CSC.CS | 88.5 | loss of methanethiol |

---

CC(=N)C(=N)N

| product | barrier (kcal/mol) | kind |
|---|---|---|
| C=C([NH-])C(N)=[NH2+] | 45.2 | [1,4] hydrogen shift |
| CC(=N)C#N.N | 64.0 | loss of ammonia |
| C.N#CC(=N)N | 103.4 | loss of methane |

---

C[C@@H]1OC[C@@](O)(Cl)C1=O

| product | barrier (kcal/mol) | kind |
|---|---|---|
| CC1OCC(=O)C1=O.Cl | 42.2 | loss of hydrogen chloride |
| COC(C)C(=O)C(=O)Cl | 99.3 |  |